Addition: 25 computed examples (gas phase, electronic energies; relative to separate molecules; closed-shell steps only; machine-learned potential)

barrier, reaction energy in kcal/mol
BrCC1CC1.O=[O+][O-]>>OOO[C@H]1C[C@@H]1CBr  30.2 ± 2.1  -43.8 ± 0.6
C=C(BC)CC.S=C1C(Br)=NN2SN12>>C=C(CC)B(C)N1C(Br)=C(S)N2SN21  31.4 ± 1.0  -46.2 ± 1.0
Br.Cc1ccc(CBr)cc1>>CC1(Br)C=CC(CBr)=CC1  39.2 ± 0.8  10.7 ± 0.8
C=C/C=C/OC.SCBr>>C=CCC(OC)SCBr  34.7 ± 0.6  -17.4 ± 0.6
CNSCN.PN=C=CS>>CN(SCN)/C(CS)=N\P  37.5 ± 0.7  -31.9 ± 0.7
C=CCBr.C=P>>PCC/C=C\Br  21.6 ± 0.4  -24.5 ± 0.4
C1=CCC=C1.OCBr>>O[C@H](Br)[C@H]1C=CCC1  53.5 ± 0.6  -23.4 ± 0.6
C=CCCBr.C=P>>CPC/C=C/CBr  15.0 ± 0.5  -31.3 ± 0.5
NC(=O)CBr.Oc1ccccc1>>N/C(=C/Br)OC1(O)C=CC=CC1  63.1 ± 0.9  41.5 ± 0.9
C=CC(=C)C.ClCBr>>C/C=C(/C)CC(Cl)Br  50.6 ± 2.1  -24.4 ± 0.6
O=[N+]([O-])O.OCBr>>[O-][N+](O)(O)OCBr  48.5 ± 0.5  35.6 ± 0.5
C=CC=C.C=CCBr>>C=CC(C)C/C=C/Br  36.8 ± 0.6  -20.2 ± 0.6
C=CCCBr.[SiH4]>>[SiH3]CCCCBr  55.7 ± 2.0  -30.7 ± 0.4
CC(=O)OP.CC[C@H]1S[C@H]1P>>CC[C@H]1S[C@H]1P[C@@](C)(O)OP  53.2 ± 0.8  2.3 ± 0.8
BrCc1cccs1.c1cc[nH]c1>>BrCc1sccc1C1C=CCN1  59.5 ± 0.8  3.1 ± 0.8
CC(=O)CBr.c1cc[nH]c1>>CC(O)(CBr)c1cc[nH]c1  65.0 ± 0.7  -13.7 ± 0.7
C=CC=C.C=CCBr>>C=CC(C)C/C=C\Br  36.6 ± 0.6  -21.3 ± 0.6
C=CC(=C)OC.C=CCCBr>>C=C(OC)C(C)C/C=C/CBr  35.5 ± 0.8  -24.6 ± 0.8
C#CCBr.C=C/C=C/OC>>C=CC(C=C=CBr)COC  38.3 ± 0.7  -17.2 ± 0.7
C=CCCBr.C=COC>>COC(C)C/C=C/CBr  36.9 ± 0.7  -24.3 ± 0.6
C=CC(=C)C.CSCBr>>C=C(C)C(C)[S+]([CH2-])CBr  45.0 ± 0.6  32.0 ± 0.6
C=CCBr.C=P>>C=PC(C)CBr  31.5 ± 0.5  -28.4 ± 0.4
C=[N+]=[N-].NCBr>>N=NCNCBr  47.5 ± 0.5  -7.1 ± 0.4
C=CC(=C)OC.CC(=O)CCBr>>C=CC(CO/C(C)=C\CBr)OC  57.0 ± 0.9  6.5 ± 0.8
C/C=N/CC#N.C[C@H]1N[Si@@H]1C>>CCN(CC#N)[Si@]1(C)N[C@@H]1C  36.7 ± 0.8  -38.7 ± 0.8